Calculated barriers for different R in [R]C(=O)CC(=O)CCl ([1,3] hydrogen shift) (electronic energies, gas phase; closed-shell steps only; lowest routes found; machine-learned potential, ±0.7 kcal/mol)

R = allyl: C=CCC(=O)CC(=O)CCl → C=CC/C(O)=C/C(=O)CCl

| R | barrier relative to R = H (kcal/mol) | reaction energy (kcal/mol) |
|---|---|---|
| tert-butyl | -3 | -4 |
| allyl | 0 | -4 |
| H | 0 | 3 |
| 4-cyanophenyl | 0 | -4 |
| fluoromethyl | 1 | -4 |
| methoxymethyl | 4 | -3 |
| trifluoromethyl | 5 | -4 |
| chloro | 7 | 4 |
(R = H: 61 kcal/mol)